Calculated relative energies of isomers, kcal/mol (gas phase, electronic energies; best shapes found; ±0.5 kcal/mol)

isomer,energy
CCSC(=O)C[SiH3],0
CCOC1C[SiH2]S1,3
CCOC(=S)C[SiH3],12
CCO/C(S)=C/[SiH3],27